Calculated reactions (gas phase, no zero-point energy; reactants and products apart; closed-shell steps only; from a machine-learned potential)

reactant: NCOC[CH2:1][CH2:2][Br:3]
product: NCOC[CH:1]=[CH2:2].[BrH:3]
bonds: broken C1-H4, C2-Br3; formed Br3-H4
barrier: 59.9 ± 0.5 kcal/mol
reaction energy: 23.6 ± 0.5 kcal/mol

reactant: BrCCC[O:3][CH2:2][NH2:1]
product: BrCCC[OH:3].[NH:1]=[CH2:2]
bonds: broken N1-H4, C2-O3; formed O3-H4
barrier: 62.1 ± 0.5 kcal/mol
reaction energy: 19.5 ± 0.5 kcal/mol

reactant: N[CH2:1][O:2][CH2:3]CCBr
product: BrCC[CH:3]=[O:2].N[CH3:1]
bonds: broken C1-O2, C3-H4; formed C1-H4
barrier: 69.4 ± 0.5 kcal/mol
reaction energy: 12.4 ± 0.5 kcal/mol

reactant: NC[O:1][CH2:2][CH2:3]CBr
product: BrC[CH:3]=[CH2:2].NC[OH:1]
bonds: broken O1-C2, C3-H4; formed O1-H4
barrier: 74.5 ± 0.5 kcal/mol
reaction energy: 17.8 ± 0.5 kcal/mol

reactant: N[CH2:1][O:2][CH2:3]CCBr
product: BrCC[CH3:3].N[CH:1]=[O:2]
bonds: broken C1-H4, O2-C3; formed C3-H4
barrier: 95.1 ± 2.1 kcal/mol
reaction energy: -10.6 ± 0.5 kcal/mol

* * *

reactant: N#C[C:1]1=C(/N=C\[NH2:2])CN1
product: N#C[CH:1]1NC/C1=N/C=[NH:2]
bonds: broken N2-H3; formed C1-H3
barrier: 34.7 ± 0.6 kcal/mol
reaction energy: 7.2 ± 0.6 kcal/mol

reactant: N#CC1=C(/N=C\N)[CH2:1][NH:2]1
product: N#CC(C(/N=C\N)=[CH2:1])=[NH:2]
bonds: broken C1-N2
barrier: 35.0 ± 0.6 kcal/mol
reaction energy: -16.1 ± 0.6 kcal/mol

reactant: N#CC1=[C:1](/N=C\[NH2:2])[CH2:3]N1
product: N#CC(N[CH3:3])=[C:1]=NC=[NH:2]
bonds: broken C1-C3, N2-H4; formed C3-H4
barrier: 60.8 ± 0.7 kcal/mol
reaction energy: 14.1 ± 0.6 kcal/mol

* * *

reactant: C[C:4](C)=C=[N:3][NH:2][CH3:1]
product: C[CH:4](C)C#[N:3].[CH2:1]=[NH:2]
bonds: broken C1-H5, N2-N3; formed C4-H5
barrier: 27.7 ± 0.6 kcal/mol
reaction energy: -28.2 ± 0.5 kcal/mol

* * *

reactant: Cl/N=C\[CH:2]1[O:3][O:4]1.FC1C=CC1=[S:1]
product: Cl/N=C\[CH:2]=[O:4].FC1C=CC1=[S:1]=[O:3]
bonds: broken C2-O3, O3-O4; formed S1-O3
barrier: 2.4 ± 0.8 kcal/mol
reaction energy: -55.6 ± 0.8 kcal/mol

reactant: Cl/[N:3]=[CH:4]\C1OO1.FC1C(=[S:2])C=[CH:1]1
product: F[C@@H]1C2=C[C@H:1]1[N:3](Cl)[C@@H:4](C1OO1)[S:2]2
bonds: formed C1-N3, S2-C4
barrier: 29.4 ± 0.8 kcal/mol
reaction energy: 23.5 ± 0.8 kcal/mol

reactant: Cl/[N:3]=[CH:4]\C1OO1.FC1C(=[S:2])C=[CH:1]1
product: F[C@@H]1C2=C[C@@H:1]1[C@H:4](C1OO1)[N:3](Cl)[S:2]2
bonds: formed C1-C4, S2-N3
barrier: 30.7 ± 0.8 kcal/mol
reaction energy: 18.3 ± 0.8 kcal/mol